Easiest reactions found, calculated (electronic energies, gas phase; products apart; from a machine-learned potential, ±0.6 kcal/mol)

Reactions of C=CC(N=C=O)C(N)=O

| product | barrier (kcal/mol) | reaction energy (kcal/mol) | kind |
|---|---|---|---|
| N#COC/C=C/C(N)=O | 42.1 | 25.1 | [3,3] sigmatropic shift |
| C=CC(N=C=O)C(=N)O | 48.0 | 12.6 | [1,3] hydrogen shift |
| NC(=O)C1=NC(=O)CC1 | 58.9 | -13.9 |  |
| C=CC1NC(=O)NC1=O | 65.8 | -16.0 |  |
| NC(=O)C1=CCC(=O)N1 | 82.3 | -17.2 |  |
| C=CCN=C=O.N=C=O | 86.5 | 17.1 | loss of isocyanic acid |